Computed reactions, easiest found (gas phase, electronic energies; products apart; ±0.03 eV)

**BPC1(C)NCOC1=O**
* [BH2-]=PC1(C)[NH2+]COC1=O, reaction energy 0.82 eV   barrier 1.46 eV  ([1,3] hydrogen shift)
* BPC(C)(N=C)C(=O)O, reaction energy 0.30 eV   barrier 1.49 eV
* [BH2-]=PC1(C)NCOC1=[OH+], reaction energy 1.37 eV   barrier 1.74 eV  ([1,4] hydrogen shift)
* [BH2-]=PC(C)(C#[O+])NCO, reaction energy 2.11 eV   barrier 2.40 eV
* BPC1=NCOC1=O.C, reaction energy 0.45 eV   barrier 4.58 eV  (loss of methane)

---

**NCC(Cl)(Br)C(=O)O**
* C=N.OC(O)=C(Cl)Br, reaction energy 2.08 eV   barrier 2.20 eV
* OC1(O)NCC1(Cl)Br, reaction energy 0.94 eV   barrier 2.51 eV
* Cl.N/C=C(\Br)C(=O)O, reaction energy 0.06 eV   barrier 2.59 eV  (loss of hydrogen chloride)
* O.O=C1NCC1(Cl)Br, reaction energy 0.92 eV   barrier 2.73 eV  (loss of water)
* C=N.O=C(O)C(Cl)Br, reaction energy 1.14 eV   barrier 4.35 eV